Easiest reactions found, calculated (gas phase, electronic energies; reactants and products apart)

product, reaction energy, barrier (kcal/mol)

Reactions of O=C(S)CCO.OCCSF
OCCC(O)(S)OCCSF	0.4 ± 0.8	43.5 ± 0.8  (addition)
O=C(F)CCO.OCCSS	-23.6 ± 0.8	52.8 ± 0.8
OCCSOC(F)(S)CCO	-1.7 ± 0.8	58.9 ± 0.8

* * *

Reactions of C[C@H]1N=CCC[C@@H]1P
C[C@H]1N[C@H]2CC[C@@H]1P2	-4.9 ± 0.6	51.8 ± 0.6
C[C@@H]1[C@@H]2CCCN1P2	10.1 ± 0.6	58.6 ± 2.1

* * *

Reactions of O=C=C(F)OC1CC1=S
O=C(F)C(=O)SC1=CC1	-42.2 ± 0.6	12.0 ± 0.6  ([3,3] sigmatropic shift)
C=CC(=S)C(=O)C(=O)F	-72.1 ± 0.6	33.3 ± 2.1
O=CC1(F)OC2=C(C2)S1	-5.7 ± 0.6	36.2 ± 0.6

* * *

Reactions of C[C@H]1[C@@H](Cl)C(N)=CC[C@@]1(C)F
C[C@H]1C=C(N)C=C[C@@]1(C)F.Cl	17.4 ± 0.8	48.4 ± 0.8  (loss of hydrogen chloride)
CC1=CC=C(N)[C@H](Cl)[C@@H]1C.F	11.2 ± 0.8	61.4 ± 0.8  (loss of hydrogen fluoride)
C=CC(C)(F)CC/C(N)=C/Cl	21.3 ± 0.8	74.8 ± 0.8
CCC(C)(F)/C=C/C(N)=C/Cl	16.6 ± 0.8	92.9 ± 0.8
C[C@@]1(F)C[C@@H]2C[C@H]1[C@@H](Cl)[C@@H]2N	-3.6 ± 0.8	114.8 ± 0.8